Substituent effects on [R]CS(=O)(=O)Cl with hydrogen fluoride, calculated (gas phase, no zero-point energy; reactants and products apart; lowest routes found; machine-learned potential, ±0.6 kcal/mol)

R = chloromethyl: F.O=S(=O)(Cl)CCCl → Cl.O=S(=O)(F)CCCl

R,barrier / kcal/mol,reaction energy / kcal/mol
tert-butyl,41.5,-6.1
phenyl,43.2,-4.9
dimethylphosphino,44.2,-5.4
isopropenyl,44.5,-5.0
ethyl,44.7,-5.3
2-hydroxyethyl,44.9,-5.5
chloromethyl,45.6,-5.3
fluoromethyl,47.1,-5.5
difluoromethyl,50.6,-6.5